Calculated start, saddle point and product (gas phase, electronic energies; from a machine-learned potential, ±3 kJ/mol)

CS[C@@H]1C(=O)NC(=O)[C@@H]1C(C)=O → CS[C@@H]1C(=O)N=C(O)[C@@H]1C(C)=O ([1,3] hydrogen shift)

21
reactant, positions in Å
O 0.62 -2.70 -1.00
C 0.04 -1.66 -0.86
N -0.62 -0.97 -1.86
C -1.33 0.14 -1.42
O -1.94 0.89 -2.13
C -1.24 0.14 0.10
C -0.09 -0.83 0.41
C -1.16 1.51 0.77
C -0.57 2.66 0.00
O -1.57 1.62 1.90
S 1.48 0.03 0.68
C 2.50 -1.37 1.17
H -0.59 -1.25 -2.83
H -2.17 -0.30 0.46
H -0.30 -1.47 1.27
H 0.38 2.37 -0.46
H -0.42 3.50 0.67
H -1.25 2.93 -0.80
H 2.57 -2.10 0.37
H 3.48 -0.97 1.39
H 2.10 -1.83 2.07

21
transition state, 230 kJ/mol above the reactant
O 0.70 -2.72 -0.97
C 0.09 -1.70 -0.85
N -0.58 -0.99 -1.86
C -1.26 0.02 -1.36
O -1.83 0.66 -2.29
C -1.23 0.12 0.13
C -0.08 -0.88 0.44
C -1.11 1.51 0.76
C -0.55 2.62 -0.08
O -1.49 1.66 1.89
S 1.48 -0.01 0.77
C 2.50 -1.41 1.25
H -1.17 -0.35 -2.89
H -2.17 -0.30 0.51
H -0.31 -1.53 1.29
H 0.41 2.32 -0.52
H -0.42 3.51 0.53
H -1.23 2.83 -0.91
H 2.58 -2.13 0.44
H 3.48 -1.00 1.48
H 2.10 -1.89 2.14

21
product, 71 kJ/mol relative to the reactant
O 0.84 -2.68 -0.91
C 0.18 -1.68 -0.82
N -0.50 -1.07 -1.90
C -1.23 -0.15 -1.39
O -2.05 0.61 -2.11
C -1.21 0.05 0.10
C -0.05 -0.89 0.47
C -1.10 1.50 0.59
C -0.35 2.49 -0.26
O -1.64 1.80 1.63
S 1.48 0.01 0.90
C 2.47 -1.38 1.47
H -1.97 0.33 -3.03
H -2.14 -0.33 0.52
H -0.30 -1.55 1.30
H 0.51 2.04 -0.75
H -0.04 3.33 0.36
H -1.03 2.85 -1.04
H 2.59 -2.12 0.69
H 3.44 -0.97 1.74
H 2.02 -1.83 2.35

Changing bonds at start, saddle and product (Å; atoms numbered as listed): N3-H13 1.01, 1.34, 2.32; O5-H13 2.63, 1.35, 0.97


C=C(C(N)O)C(C)(C)OCO → C=C(C=O)C(C)(C)OCO.N (loss of ammonia)

26
reactant, positions in Å
C -1.34 0.23 -1.56
C -0.78 0.39 -0.36
C -0.66 1.78 0.24
N 0.70 2.25 0.45
O -1.32 2.70 -0.60
C -0.25 -0.78 0.46
C -0.58 -0.64 1.94
C -0.77 -2.13 -0.02
O 1.20 -0.82 0.44
C 1.82 -0.89 -0.81
O 2.48 0.31 -1.14
H -1.71 1.09 -2.11
H -1.46 -0.74 -2.01
H -1.15 1.78 1.22
H 1.05 1.93 1.34
H 1.31 1.86 -0.26
H -0.88 3.54 -0.43
H -0.10 0.24 2.37
H -0.22 -1.52 2.47
H -1.66 -0.56 2.08
H -0.50 -2.34 -1.06
H -1.86 -2.16 0.05
H -0.35 -2.91 0.60
H 1.11 -1.05 -1.61
H 2.54 -1.71 -0.77
H 3.26 0.38 -0.58

26
transition state, 151 kJ/mol above the reactant
C -1.54 0.19 -1.48
C -0.89 0.34 -0.33
C -0.82 1.75 0.24
N 0.62 2.30 0.26
O -1.35 2.74 -0.53
C -0.27 -0.81 0.45
C -0.61 -0.73 1.93
C -0.68 -2.18 -0.08
O 1.18 -0.71 0.43
C 1.79 -0.75 -0.83
O 2.57 0.41 -1.02
H -1.96 1.07 -1.95
H -1.69 -0.77 -1.94
H -1.17 1.75 1.28
H 0.93 2.63 1.16
H 1.34 1.71 -0.17
H -0.00 3.06 -0.41
H -0.18 0.16 2.38
H -0.19 -1.60 2.44
H -1.69 -0.72 2.07
H -0.41 -2.32 -1.12
H -1.76 -2.31 0.01
H -0.18 -2.94 0.51
H 1.06 -0.74 -1.63
H 2.43 -1.63 -0.89
H 3.36 0.33 -0.48

26
product, 19 kJ/mol relative to the reactant
C -2.28 -0.17 -1.36
C -1.33 0.14 -0.47
C -1.05 1.59 -0.20
N 1.84 2.87 0.94
O -1.56 2.48 -0.84
C -0.53 -0.86 0.33
C -0.89 -0.76 1.81
C -0.71 -2.30 -0.15
O 0.86 -0.49 0.29
C 1.48 -0.51 -0.97
O 2.68 0.19 -0.88
H -2.81 0.63 -1.85
H -2.54 -1.19 -1.61
H -0.33 1.81 0.59
H 2.58 3.16 1.58
H 2.20 2.08 0.42
H 1.71 3.62 0.28
H -0.70 0.24 2.18
H -0.29 -1.47 2.38
H -1.95 -1.00 1.95
H -0.52 -2.40 -1.22
H -1.73 -2.63 0.04
H -0.03 -2.94 0.40
H 0.87 0.00 -1.72
H 1.65 -1.55 -1.29
H 3.26 -0.30 -0.29

Bond lengths, start to saddle to product (Å; atoms in order): C3-N4 1.45, 1.55, 3.36; O5-H17 0.96, 1.39, 3.64; N4-H17 2.22, 1.19, 1.01